Computed reactions, easiest found (gas phase, no zero-point energy; products apart; closed-shell steps only; machine-learned potential)

reactant: CCC(=C=COC)CF
product: C=[O+][CH-]/C=C(\CC)CF
barrier: 45 ± 1 kcal/mol
reaction energy: 28 ± 2 kcal/mol

reactant: CCC(=C=COC)CF
product: C#CC(CC)CF.C=O
barrier: 55 ± 1 kcal/mol
reaction energy: 13 ± 1 kcal/mol

reactant: CCC(=C=COC)CF
product: C=C.COCC#CCF
barrier: 64 ± 1 kcal/mol
reaction energy: 34 ± 1 kcal/mol

reactant: CCC(=C=COC)CF
product: C#C/C(=C/C)CF.CO
barrier: 75 ± 1 kcal/mol
reaction energy: 19 ± 1 kcal/mol


reactant: C=C1BNC1
product: C=C=[BH-][NH+]=C
barrier: 51 ± 1 kcal/mol
reaction energy: 33 ± 1 kcal/mol

reactant: C=C1BNC1
product: B=N.C=C=C
barrier: 57 ± 1 kcal/mol
reaction energy: 31 ± 1 kcal/mol

reactant: C=C1BNC1
product: C=C1[BH2-][NH+]=C1
barrier: 70 ± 1 kcal/mol
reaction energy: 22 ± 1 kcal/mol

reactant: C=C1BNC1
product: B=NCC=C
barrier: 82 ± 1 kcal/mol
reaction energy: 2 ± 1 kcal/mol


reactant: C/C=C(\NO)C(Br)C(C)=S
product: C[C@@H]1S[C@](C)(O)[C@H](Br)C1=N
barrier: 40 ± 1 kcal/mol
reaction energy: -57 ± 1 kcal/mol

reactant: C/C=C(\NO)C(Br)C(C)=S
product: C/C=C(\[NH+]=O)[C@@H](Br)[C@H](C)[S-]
barrier: 44 ± 2 kcal/mol
reaction energy: 29 ± 2 kcal/mol

reactant: C/C=C(\NO)C(Br)C(C)=S
product: C[C@@H]1S[C@@H](C)[C@@H](Br)/C1=N/O
barrier: 47 ± 2 kcal/mol
reaction energy: -28 ± 1 kcal/mol

reactant: C/C=C(\NO)C(Br)C(C)=S
product: C[C@@H]1S[C@@H](C)[C@@H](Br)/C1=N\O
barrier: 50 ± 2 kcal/mol
reaction energy: -29 ± 1 kcal/mol

reactant: C/C=C(\NO)C(Br)C(C)=S
product: C/C=C(NO)/C(Br)=C(/C)S
barrier: 53 ± 1 kcal/mol
reaction energy: 0 ± 1 kcal/mol

reactant: C/C=C(\NO)C(Br)C(C)=S
product: CC/C(=N/O)C(Br)C(C)=S
barrier: 59 ± 1 kcal/mol
reaction energy: -13 ± 1 kcal/mol

reactant: C/C=C(\NO)C(Br)C(C)=S
product: CC[C@@]1([C@H](Br)C(C)=S)NO1
barrier: 74 ± 1 kcal/mol
reaction energy: 4 ± 1 kcal/mol


reactant: CPC[C@@H]1[C@@H]2[C@@H](CP2C)N1C
product: C/N=C/CPC.CP1C=CC1
barrier: 65 ± 2 kcal/mol
reaction energy: 12 ± 1 kcal/mol